[1,3] hydrogen shift: 15 computed examples (gas phase, electronic energies; closed-shell steps only)

(barrier, reaction energy; kJ/mol)
OC1=C=COC=C1 | O=c1ccocc1 | 79 ± 1 | -190 ± 1
C=C1ON[C@H](C)[C@]1(C)/N=C/S | C=C1ON[C@H](C)[C@]1(C)NC=S | 117 ± 3 | -35 ± 3
C#Cc1ccc(NC(C)=O)cc1 | C#Cc1ccc(/N=C(\C)O)cc1 | 181 ± 4 | 42 ± 4
CC(=C=S)CN=C(N)N | CC(=C=S)CNC(=N)N | 185 ± 3 | 5 ± 3
PN1CN=NC2CN21 | [PH-]N1CN=NC2C[NH+]21 | 190 ± 3 | 176 ± 2
CCC1=C(OC)NC(C)CS1 | CCC1=C([OH+]C)[N-]C(C)CS1 | 251 ± 3 | 244 ± 3
OCc1ccc(S)cc1 | OCC1=CCC(=S)C=C1 | 271 ± 3 | 96 ± 3
C=CNC(Cl)(Cl)C(C)(C)C=C | C=CC(C)(C)C(Cl)(Cl)/N=C/C | 276 ± 3 | -13 ± 3
CC1=N/C(=C\S)CSC1 | C=C1CSC/C(=C/S)N1 | 280 ± 3 | 18 ± 3
CC1COCNC1=N | CC1=C(N)NCOC1 | 287 ± 2 | 18 ± 2
CCN=C=C(Cl)CF | C/C=N/C=C(/Cl)CF | 291 ± 2 | -58 ± 2
C=C(N)C(=O)N(O)CCl | CC(=N)C(=O)N(O)CCl | 295 ± 3 | -9 ± 3
C=NC(CC)C(=O)CC | C=NC(CC)/C(O)=C/C | 310 ± 3 | 35 ± 3
C=C1OC=CC2CC(=O)N=C12 | C=C1OC=CC2C=C(O)N=C12 | 323 ± 3 | 56 ± 3
NC1(CO)CN1 | [NH3+]C1(CO)[CH-]N1 | 328 ± 2 | 314 ± 2